Calculated reactions, lowest barriers found (gas phase, electronic energies; closed-shell steps only; from a machine-learned potential)

CCC1=CNSC(SC)C1
→ CC/C(C=N)=C/C(S)SC: barrier 67.0 ± 2.1 kcal/mol   ΔE = 7.0 ± 0.7 kcal/mol
→ CC[C@@]12CNS[C@@H](C1)SC2: barrier 99.5 ± 0.9 kcal/mol   ΔE = -15.5 ± 0.7 kcal/mol